Lowest calculated barriers found (gas phase, electronic energies; products apart; closed-shell steps only; machine-learned potential)

From C=C(Cl)C(N)COCC

| product | barrier (kcal/mol) | reaction energy (kcal/mol) |
|---|---|---|
| C#CC(N)COCC.Cl | 71.8 ± 0.6 | 34.6 ± 0.6 |
| C=C=C(N)COCC.Cl | 74.8 ± 0.6 | 28.9 ± 0.6 |
| CCOC[C@@H]1N[C@]1(C)Cl | 82.3 ± 0.7 | 10.5 ± 0.6 |
| C=O.CCC/C(Cl)=C\N | 95.1 ± 0.6 | 10.4 ± 0.6 |
| C=C(Cl)C=N.CCOC | 108.8 ± 0.6 | 21.1 ± 0.6 |

From OCC1CSC=N1

| product | barrier (kcal/mol) | reaction energy (kcal/mol) |
|---|---|---|
| C1O[C@@H]2N[C@H]1CS2 | 54.6 ± 0.5 | 6.3 ± 0.5 |
| SCC1COC=N1 | 55.8 ± 0.5 | 3.0 ± 0.5 |
| C1=NCSC1.C=O | 60.0 ± 0.5 | 26.1 ± 0.5 |
| [C-]#[N+]C(CO)CS | 60.9 ± 0.5 | 23.7 ± 0.5 |
| C=C1CSC=N1.O | 72.3 ± 0.5 | 9.9 ± 0.5 |
| C/C(CO)=N\C=S | 72.5 ± 0.5 | 14.3 ± 0.5 |
| N=CSC/C=C/O | 73.1 ± 0.5 | 18.1 ± 0.5 |
| OCC/C=N\C=S | 80.7 ± 0.6 | 19.3 ± 0.5 |
| OC1CCSC=N1 | 98.9 ± 0.5 | -2.2 ± 0.5 |

From C/C=C(C=O)\N=C(/C)N(C)O

| product | barrier (kcal/mol) | reaction energy (kcal/mol) |
|---|---|---|
| C=C/C(C=O)=N\C(C)N(C)O | 47.5 ± 0.8 | 18.1 ± 0.8 |
| C=N/C(C)=N/C(C=O)=C\C.O | 69.0 ± 0.8 | -14.1 ± 0.8 |
| C=C(/N=C(\C=O)CC)N(C)O | 72.0 ± 2.2 | 15.9 ± 0.8 |
| C=C(N=C=CC)N(C)O.C=O | 84.7 ± 0.8 | 54.7 ± 0.8 |

From C=C=C=NON(O)C/C=C\C

| product | barrier (kcal/mol) | reaction energy (kcal/mol) |
|---|---|---|
| C=C(C#N)ON(O)C/C=C\C | 12.8 ± 0.8 | -68.3 ± 0.8 |
| C/C=C\C=N\O.C=C=CN=O | 35.0 ± 0.8 | -23.5 ± 0.8 |
| C/C=C\CN=O.C=C=CN=O | 43.7 ± 0.8 | -3.4 ± 0.8 |